Ring closure (ring of 5), calculated barrier and reaction energy (gas phase, electronic energies; closed-shell steps only)

(barrier, reaction energy; kcal/mol)
C=C=C(NN=C)C(O)Cl>>C=C1CN=[NH+][C-]1C(O)Cl  19.5 ± 0.6  -17.8 ± 0.7
C=C(S)C(S)C=C=NN>>N[N-]C1=CC(S)C(=[SH+])C1  31.6 ± 0.7  10.4 ± 2.1
C=C=N/C(=C(/C)CO)C(C)O>>C[C@@H](O)[C-]1[N+]#CC[C@@]1(C)CO  52.9 ± 0.8  35.9 ± 2.2
CCC(O)/C=C/c1ccco1>>CC[C@@H](O)[C@@H]1C=C2C=C[C@H]1O2  89.0 ± 0.4  77.6 ± 0.5